Calculated start, saddle point and product (gas phase, no zero-point energy; machine-learned potential, ±0.6 kcal/mol)

C=C(F)C(=C=S)C(C)=O → CC(=O)C1=C(F)CC1=S (ring closure (ring of 4))

Start (Å)
C -0.145 -2.086 1.714
C -0.609 -0.933 1.249
F -1.794 -0.460 1.660
C 0.073 -0.030 0.306
C 1.297 0.383 0.594
S 2.731 0.870 0.909
C -0.614 0.382 -0.953
C 0.074 1.403 -1.817
O -1.680 -0.113 -1.243
H -0.713 -2.652 2.435
H 0.799 -2.465 1.357
H 0.321 2.292 -1.237
H -0.579 1.663 -2.643
H 1.006 0.990 -2.203

Saddle point (Å), 27.1 kcal/mol above the start
C 0.218 -1.752 1.742
C -0.795 -1.067 1.062
F -2.040 -1.015 1.476
C -0.217 -0.198 0.125
C 1.011 -0.122 0.749
S 2.382 0.586 1.082
C -0.771 0.482 -1.059
C 0.146 1.428 -1.781
O -1.919 0.276 -1.394
H 0.126 -1.964 2.801
H 0.882 -2.379 1.170
H 0.499 2.200 -1.096
H -0.382 1.876 -2.617
H 1.027 0.893 -2.135

Product (Å), +1.1 kcal/mol from the start
C 0.370 -1.559 1.667
C -0.855 -1.220 0.872
F -2.049 -1.730 0.945
C -0.302 -0.252 0.098
C 0.984 -0.455 0.775
S 2.468 0.171 0.690
C -0.828 0.616 -0.981
C 0.129 1.581 -1.613
O -1.993 0.517 -1.306
H 0.336 -1.319 2.728
H 0.786 -2.553 1.510
H 0.474 2.296 -0.866
H -0.368 2.095 -2.429
H 1.017 1.056 -1.965

Changing bonds at start, saddle and product (Å; atoms numbered as listed): C1–C5 3.07, 2.07, 1.55